Calculated start, saddle point and product (gas phase, electronic energies; ±0.02 eV)

COc1ccc(PCO)cc1 → C=O.COC1=CCC(=P)C=C1 (loss of formaldehyde)

Reactant (Å):
P -2.394 -1.589 0.917
C -3.468 -0.221 0.240
C -0.799 -0.957 0.297
C -0.395 -1.046 -1.044
C 0.802 -0.500 -1.467
C 1.628 0.170 -0.557
O 2.774 0.680 -1.073
C 3.627 1.371 -0.180
C 1.247 0.275 0.776
C 0.043 -0.298 1.189
O -3.196 0.997 0.908
H -2.646 -2.498 -0.139
H -4.511 -0.461 0.439
H -3.332 -0.120 -0.840
H -1.025 -1.555 -1.762
H 1.121 -0.571 -2.496
H 4.476 1.695 -0.772
H 3.971 0.717 0.623
H 3.127 2.241 0.247
H 1.869 0.781 1.498
H -0.237 -0.232 2.233
H -2.277 1.221 0.740

Transition state (Å), 2.30 eV above it:
P -2.336 -1.972 0.678
C -3.330 0.219 0.544
C -0.853 -1.240 0.155
C -0.311 -1.334 -1.160
C 0.811 -0.646 -1.506
C 1.498 0.195 -0.572
O 2.629 0.755 -1.074
C 3.345 1.602 -0.197
C 1.014 0.355 0.685
C -0.259 -0.263 1.054
O -2.486 1.103 0.868
H -2.717 -2.476 -0.592
H -4.092 -0.079 1.266
H -3.583 0.076 -0.511
H -0.791 -1.981 -1.881
H 1.228 -0.727 -2.501
H 4.196 1.969 -0.760
H 3.693 1.052 0.680
H 2.727 2.442 0.125
H 1.512 0.975 1.414
H -0.359 -0.491 2.113
H -1.133 0.570 0.951

Product (Å), at +1.84 eV:
P -2.098 -2.210 0.714
C -3.842 0.647 0.485
C -0.872 -1.184 0.137
C -0.341 -1.243 -1.204
C 0.804 -0.608 -1.534
C 1.557 0.156 -0.556
O 2.748 0.592 -1.047
C 3.543 1.346 -0.153
C 1.073 0.365 0.679
C -0.293 -0.132 1.052
O -3.105 1.541 0.828
H -2.338 -2.874 -0.517
H -4.448 0.087 1.210
H -3.945 0.359 -0.571
H -0.848 -1.861 -1.933
H 1.222 -0.686 -2.529
H 4.453 1.589 -0.689
H 3.784 0.765 0.738
H 3.031 2.264 0.141
H 1.607 0.953 1.411
H -0.303 -0.487 2.083
H -0.982 0.723 1.032

Changing bonds at start, saddle and product (Å; atoms numbered as listed): P1–C2 1.87, 2.41, 3.36; O11–H22 0.96, 1.46, 2.28; C10–H22 2.81, 1.21, 1.10


FCPCCCl → C=[PH](F)CCCl ([1,2] shift of a group)

Reactant (Å):
P 0.305 -1.066 -0.895
C 0.969 0.276 0.199
C -1.346 -0.342 -1.314
F -2.220 -0.574 -0.255
C 0.420 0.137 1.604
Cl 1.099 1.401 2.673
H 0.916 -0.616 -2.089
H 0.737 1.264 -0.200
H 2.054 0.169 0.221
H -1.751 -0.832 -2.200
H -1.305 0.735 -1.477
H -0.659 0.252 1.632
H 0.686 -0.820 2.042

Transition state (Å), 2.41 eV above it:
P 0.028 -0.895 -0.843
C 0.778 0.366 0.251
C -1.188 -0.215 -1.830
F -1.791 -0.601 0.089
C 0.467 0.104 1.711
Cl 1.289 1.321 2.731
H 1.039 -1.058 -1.843
H 0.410 1.351 -0.035
H 1.854 0.343 0.083
H -1.551 -0.771 -2.688
H -1.661 0.732 -1.617
H -0.598 0.174 1.900
H 0.828 -0.869 2.033

Product (Å), at -0.37 eV:
P -0.348 -0.660 -0.796
C 0.440 0.536 0.300
C -0.835 0.000 -2.204
F -1.342 -1.358 0.251
C 0.512 0.111 1.754
Cl 1.319 1.379 2.718
H 0.479 -1.761 -0.991
H -0.128 1.462 0.202
H 1.437 0.731 -0.093
H -1.024 -0.631 -3.057
H -1.228 1.006 -2.207
H -0.473 -0.037 2.181
H 1.095 -0.797 1.883

Bond lengths, start to saddle to product (Å; atoms in order): C3–F4 1.39, 2.05, 2.85; P1–F4 2.65, 2.07, 1.60


CSCPC(C)=O → CSC/P=C(\C)O ([1,3] hydrogen shift)

Reactant (Å):
P 1.787 -0.352 0.854
C 0.034 -0.941 0.693
C 2.075 0.441 -0.813
C 1.074 1.457 -1.300
O 3.095 0.196 -1.416
S -1.078 0.294 1.393
C -2.650 -0.460 0.939
H 2.409 -1.561 0.494
H -0.042 -1.869 1.261
H -0.235 -1.145 -0.344
H 1.067 2.304 -0.611
H 1.355 1.789 -2.295
H 0.064 1.049 -1.299
H -3.436 0.174 1.342
H -2.738 -1.454 1.373
H -2.755 -0.518 -0.142

Transition state (Å), 2.00 eV above it:
P 1.679 -0.495 0.826
C -0.068 -1.115 0.696
C 1.918 0.503 -0.634
C 1.196 1.677 -1.182
O 3.022 0.123 -1.149
S -1.209 0.167 1.257
C -2.770 -0.665 0.912
H 2.952 -0.865 -0.298
H -0.139 -1.985 1.352
H -0.321 -1.422 -0.318
H 1.464 2.552 -0.588
H 1.466 1.850 -2.220
H 0.122 1.536 -1.071
H -3.567 0.017 1.199
H -2.856 -1.579 1.497
H -2.862 -0.895 -0.148

Product (Å), at +0.22 eV:
P 1.620 -0.890 0.719
C -0.223 -1.042 0.601
C 1.969 0.197 -0.537
C 1.072 0.885 -1.507
O 3.260 0.560 -0.770
S -1.027 0.388 1.350
C -2.741 -0.159 1.248
H 3.835 0.114 -0.138
H -0.494 -1.938 1.163
H -0.550 -1.173 -0.429
H 1.206 1.962 -1.409
H 1.359 0.605 -2.520
H 0.026 0.653 -1.339
H -3.361 0.648 1.632
H -2.902 -1.049 1.852
H -3.021 -0.357 0.215

Changing bonds at start, saddle and product (Å; atoms numbered as listed): P1–H8 1.41, 1.74, 2.58; O5–H8 2.68, 1.31, 0.96